Isomers, calculated energies in kcal/mol (gas phase, electronic energies; best shapes found; from a machine-learned potential)

C/C=C/n1cccc1  0.0
C/C=C/C1C=CC=N1  12.9 ± 0.6
C/C=C/[NH+]1[C-]=CC=C1  78.7 ± 0.6

C=C(CO)C(=S)CBr  0.0
C=C(CO)/C(S)=C\Br  6.2 ± 0.6
C[C@@]12CO[C@]1(CBr)S2  9.8 ± 0.6
C=C1COC1(S)CBr  14.0 ± 0.6
C=C(C[O-])C(=[SH+])CBr  61.9 ± 2.1

C/C=C(/CN)CCC  0.0
CCC1(CN)CCC1  5.9 ± 0.6
CC[C@@]1(CN)C[C@@H]1C  6.2 ± 0.6
CCCC1(CC)CN1  8.8 ± 0.6

C1C[C@@H]2OCS[C@H]2S1  0.0
SCOC1=CSCC1  6.1 ± 0.6
C/C=C(\C=S)OCS  22.8 ± 0.6

CC1=C(C)P(=[OH+])=C([S-])C1C  0.0
C/C=C(\C)C(C)C1=[P+]([O-])S1  19.1 ± 0.7
C=C1[C@@H](C)[C@@]2(S)P(O)[C@@]12C  27.5 ± 0.7
CC1=C(C)P(#[O+])[C@@H]([S-])[C@H]1C  33.1 ± 2.1
CC1=C([S-])P(=[OH+])=C(C)C1C  40.9 ± 2.1

O=C(CBr)OCCCBr  0.0
BrCC1(Br)OCCCO1  9.9 ± 0.6
C=CCOC(O)(Br)CBr  24.4 ± 0.6
BrC1(Br)COCCCO1  26.2 ± 0.6
OCCCO/C(Br)=C\Br  36.0 ± 0.6

CC(CO)c1ccccc1  0.0
C[C@@H]1CO[C@H]2CC=CC=C12  24.9 ± 0.4
CC(CO)=C1C=CCC=C1  28.9 ± 0.4
C[C@@H]1CO[C@@H]2C=CC=C[C@@H]12  31.1 ± 0.4
C[C@@H]1CO[C@H]2C=CC=C[C@H]12  31.9 ± 0.4
C[C@@H]1CO[C@]12C=CC=CC2  41.3 ± 0.5

NC[C@@H]1CS[C@@H]2S[C@H]12  0.0
NCC1CSCC1=S  0.4 ± 0.6
NCC1=C(S)CSC1  1.1 ± 0.6
NCC1=C([S-])C[SH+]C1  44.3 ± 0.6

C=C=C(CC)C(C)=N  0.0
C=C1NC(C)=C1CC  5.4 ± 0.6
C=CNC(C)=C=CC  11.3 ± 0.6
CCC1=C(C)N=C1C  24.9 ± 0.6

CC1=C(F)C=CC1  0.0
CC1=CC=CC1F  4.5 ± 0.5
C=C1CC=CC1F  6.1 ± 0.5